Isomers by computed energy, kcal/mol (gas phase, no zero-point energy; best shapes found; machine-learned potential, ±0.5 kcal/mol)

C=C(C)c1cccc2ccccc12 < C=CCc1cccc2ccccc12 < c1ccc2c(C3CC3)cccc2c1 < C=C/C=C1\CC=Cc2ccccc21
0, 3, 8, 20